Retro-[2+2] cycloaddition: 6 computed examples (electronic energies, gas phase; products apart; closed-shell steps only)

(barrier, reaction energy; kcal/mol)
- S=C1OC2(S)NN12 → O=C=S.SC1=NN1: 28 ± 1, -20 ± 1
- C1O[C@@H]2N=N[C@@H]2S1 → C1=CSCO1.N#N: 31 ± 2, -54 ± 1
- C[Si]1(C=S)COC1=S → C=[Si](C)C=S.O=C=S: 42 ± 2, -3 ± 1
- CNOP(O)SC1=NCC1 → C=C.CNOP(O)SC#N: 53 ± 2, +4 ± 1
- FC1OCC1(Br)Br → C=O.FC=C(Br)Br: 76 ± 1, +22 ± 1
- CPC1=C(C)CC1 → C=C.CC#CPC: 80 ± 2, +30 ± 1